Computed reactions and barriers (electronic energies, gas phase; ±0.02 eV)

N[CH:1]1[CH2:2][S:3][Si:4]12CC2>>[NH2+]=[CH:1][CH2:2][Si:4]1([S-:3])CC1
broken C1-Si4, C2-S3; formed C2-Si4
energy change -0.08 eV, barrier 1.44 eV

NC1CS[Si:1]12[CH2:2][CH2:3]2>>N[C@H]1CS[Si@@H:1]1[CH:3]=[CH2:2]
broken Si1-C2, C3-H4; formed Si1-H4
energy change -0.39 eV, barrier 2.64 eV

C1S[Si:2]2(C[CH2:3]2)C1[NH2:1]>>C1S[Si@:2]2(C[CH3:3])[C@H]1[NH:1]2
broken N1-H4, Si2-C3; formed N1-Si2, C3-H4
energy change -0.26 eV, barrier 2.80 eV

N[CH:1]1C[S:2][Si:3]12CC2>>N[C:1](C[SH:2])=[Si:3]1CC1
broken C1-H4, S2-Si3; formed S2-H4
energy change +1.83 eV, barrier 3.36 eV